Calculated relative energies of isomers, kJ/mol (gas phase, electronic energies; best shapes found)

| isomer | energy |
|---|---|
| C/N=C(/C)C1=CCCC1=O | 0 |
| C=N/C(C)=C1\CCCC1=O | 13 ± 3 |
| C=NC1(C)CCCC1=C=O | 57 ± 3 |
| C=CC(=O)C(=C)C(C)N=C | 109 ± 3 |
| C=CC/C(C=O)=C(/C)N=C | 115 ± 3 |
| CC1(C2=C(O)CCC2)C=N1 | 142 ± 3 |

| isomer | energy |
|---|---|
| C=NOC(=O)CC=O | 0 |
| C=NOC(=O)/C=C/O | 11 ± 2 |
| CN1OC=CC(=O)O1 | 136 ± 2 |

| isomer | energy |
|---|---|
| COC(=O)/C=N/OC(=O)CNC(C)=O | 0 |
| COC(=O)/C=N/OC1(O)CN=C(C)O1 | 43 ± 4 |
| COC(O)=C=NOC(=O)CNC(C)=O | 192 ± 4 |

| isomer | energy |
|---|---|
| C#CCC(C)F | 0 |
| C=C=CC(C)F | 2 ± 2 |
| CC1C/C1=C/F | 36 ± 2 |

| isomer | energy |
|---|---|
| CC(=O)C(F)Cc1ccc(C(F)(F)F)cc1 | 0 |
| C=C1O[C@@]2(C=CC(C(F)(F)F)=CC2)C[C@@H]1F | 147 ± 5 |
| C[C@@]12O[C@H]3C=C(C(F)(F)F)[C@@H]1C=C3C[C@@H]2F | 324 ± 5 |

| isomer | energy |
|---|---|
| C#C/C=N/OC(=O)CCC(=O)O | 0 |
| C#C/C=N/OC1(O)CCC(=O)O1 | 17 ± 4 |
| C#C/C=N/O/C(O)=C\CC(=O)O | 94 ± 4 |
| C#C/C=N/OC1(O)CC=C(O)O1 | 118 ± 4 |